Isomers, calculated energies in kcal/mol (gas phase, no zero-point energy; best shapes found; machine-learned potential, ±0.6 kcal/mol)

isomer,energy
CN(C)/C=C(\N)[N+](=O)O,0.0
C[NH+](C)CC(=N)[N+](=O)[O-],1.2
CN(C)CC(=[NH2+])[N+](=O)[O-],19.1
CN(C)CC(=N)[N+](=O)O,35.2